[3,3] sigmatropic shift, calculated barrier and reaction energy (gas phase, electronic energies; closed-shell steps only; ±0.7 kcal/mol)

barrier, reaction energy in kcal/mol
- CN(Cc1ccc(C#N)cc1)N=O → C=C1C=CC(C#N)=CC1O/N=N/C: 65.4, +36.5
- C=NC[C@H](C#N)N[C@@H](C)S → C=NCN=C=CNC(C)S: 52.0, +36.0
- CCC(=S)C(O)N/C=C/Br → CC/C(=C/O)SC(Br)C=N: 27.0, -4.2
- Cc1ccc(CN(C)N=O)cc1 → C=C1C=CC(C)=CC1O/N=N/C: 64.0, +36.0
- CC(=O)OC(F)(Br)C#N → CC(=O)ON=C=C(F)Br: 79.9, +64.0
- C/C=C1\OCC=C(C)S1 → C=C[C@]1(C)SC(=O)[C@@H]1C: 36.5, -14.3